[R]C(CO)CO (loss of formaldehyde): computed barriers for 32 substituents R (gas phase, no zero-point energy; products apart; closed-shell steps only; lowest routes found)

R = methoxymethyl: COCC(CO)CO → C=O.COCCCO

| R | barrier (kJ/mol) | reaction energy (kJ/mol) |
|---|---|---|
| trifluoromethyl | 412 ± 3 | 78 ± 3 |
| cyano | 404 ± 2 | 80 ± 2 |
| cyanomethyl | 401 ± 2 | 79 ± 2 |
| hydroxymethyl | 399 ± 1 | 85 ± 1 |
| 2-thienyl | 399 ± 3 | 81 ± 3 |
| cyclopropyl | 391 ± 1 | 87 ± 1 |
| carboxymethyl | 412 ± 2 | 90 ± 2 |
| methoxy | 422 ± 1 | 81 ± 1 |
| carboxy | 397 ± 1 | 75 ± 1 |
| trimethylsilyl | 373 ± 3 | 82 ± 3 |
| cyclobutyl | 397 ± 2 | 89 ± 2 |
| ethyl | 397 ± 1 | 87 ± 1 |
| fluoromethyl | 399 ± 2 | 81 ± 2 |
| oxiranyl | 399 ± 1 | 81 ± 1 |
| methoxymethyl | 398 ± 1 | 87 ± 1 |
| silyl | 373 ± 2 | 81 ± 2 |
| difluoromethyl | 405 ± 3 | 79 ± 2 |
| phenoxy | 414 ± 2 | 82 ± 2 |
| 4-chlorophenyl | 395 ± 4 | 81 ± 4 |
| tert-butyl | 392 ± 2 | 79 ± 2 |
| dimethylphosphino | 388 ± 2 | 78 ± 2 |
| vinyl | 393 ± 1 | 81 ± 1 |
| isopropyl | 394 ± 1 | 81 ± 1 |
| dimethylamino | 389 ± 2 | 76 ± 2 |
| acetoxy | 423 ± 2 | 92 ± 2 |
| bromo | 414 ± 2 | 88 ± 2 |
| methyl | 398 ± 1 | 89 ± 1 |
| aminomethyl | 409 ± 2 | 82 ± 2 |
| chloro | 416 ± 2 | 88 ± 2 |
| 4-methoxyphenyl | 399 ± 2 | 81 ± 2 |
| 4-pyridyl | 396 ± 3 | 82 ± 3 |
| acetamido | 300 ± 3 | 82 ± 3 |